Computed activation energies (electronic energies, gas phase; relative to separate molecules)

N[N:1]1C=C2NC[CH:2]21>>N/[N:1]=C/C1=[CH:2]CN1
broken N1–C2
Ea = 0.50 ± 0.02 eV

N[N:1]1[CH:2]=[C:3]2[NH:4][CH2:5][CH:6]12>>N/[N:1]=[CH:6]/[C:3]#[CH:2].[NH:4]=[CH2:5]
broken N1–C2, C3–N4, C5–C6
Ea = 2.88 ± 0.02 eV

---

C[S:1][C:2]1(C)CC[BH:4][CH2:3]1>>C[S:1][BH:4]CC[C:2](C)=[CH2:3]
broken S1–C2, C3–B4; formed S1–B4
Ea = 1.04 ± 0.03 eV

CC1(S[CH3:1])C[BH:2][CH2:3]C1>>CC1(C[CH3:3])C[BH:2][CH2:1]S1
broken C1–H4, B2–C3; formed C1–B2, C3–H4
Ea = 1.68 ± 0.02 eV

CSC1(C)C[BH:1][CH2:2][CH2:3]1>>CSC(C)(C[BH2:1])[CH:3]=[CH2:2]
broken B1–C2, C3–H4; formed B1–H4
Ea = 1.81 ± 0.03 eV

CC1(S[CH3:1])CC[BH:3][CH2:2]1>>CC1([CH3:2])CC[BH:3][CH2:1]S1
broken C1–H4, C2–B3; formed C1–B3, C2–H4
Ea = 1.84 ± 0.02 eV

CS[C:1]1([CH3:2])CCB[CH2:3]1>>CS[C:1](CCB[CH3:3])=[CH2:2]
broken C1–C3, C2–H4; formed C3–H4
Ea = 3.12 ± 0.09 eV

---

C[C@H:3]1C(=[S:4])[C@@H]1Cl.O=NP1[CH:1]=[CH:2]1>>C[C:3]1=C([S:4][C@@H:1]2P(N=O)[CH2:2]2)[C@@H]1Cl
broken C3–H5; formed C1–S4, C2–H5
Ea = 0.99 ± 0.09 eV